Calculated start, saddle point and product (gas phase, electronic energies; machine-learned potential, ±0.4 kcal/mol)

CN1C(=O)C1Cl → C/N=C/C(=O)Cl

Reactant (Å):
C -0.417 -0.845 0.988
N -0.394 -0.226 -0.321
C -0.600 1.006 -0.799
O -1.321 1.959 -0.786
C 0.684 0.350 -1.137
Cl 2.113 0.964 -0.310
H 0.420 -0.483 1.585
H -1.350 -0.573 1.473
H -0.358 -1.924 0.888
H 0.946 -0.161 -2.051

Transition state (Å), 31.1 kcal/mol above it:
C 0.111 1.354 -0.803
N 0.513 0.300 0.105
C 0.814 -1.228 1.084
O 1.561 -1.568 1.869
C -0.162 -0.850 0.136
Cl -1.948 -0.948 1.232
H 0.908 2.086 -0.887
H -0.782 1.840 -0.407
H -0.122 0.947 -1.791
H -0.525 -1.460 -0.687

Product (Å), at -22.6 kcal/mol:
C 0.355 1.330 -1.147
N 0.521 0.607 0.096
C -0.028 -1.207 1.530
O 0.672 -0.957 2.447
C -0.175 -0.436 0.253
Cl -1.089 -2.644 1.524
H 1.327 1.408 -1.629
H 0.027 2.341 -0.912
H -0.358 0.861 -1.831
H -0.884 -0.830 -0.476

Changing bonds at start, saddle and product (Å; atoms numbered as listed): N2–C3 1.34, 1.84, 2.38; C5–Cl6 1.76, 2.10, 2.71; C3–Cl6 2.76, 2.78, 1.79